Calculated barriers (gas phase, electronic energies; relative to separate molecules; closed-shell steps only; ±2 kJ/mol)

Reactions of C=CC(=C)C=S.CC/C(Br)=C/F
- CC[C@@]1(Br)CC(C=S)=CC[C@@H]1F: barrier 85 kJ/mol

---

Reactions of CCC(C)(NC)OCCl
- C/C=C(/C)OCCl.CN: barrier 302 kJ/mol
- C.CC/C(=N\C)OCCl: barrier 399 kJ/mol

---

Reactions of C#CC(=C)NC=O
- C=C=C=COC=N: barrier 231 kJ/mol
- C#C/C(C)=N\C=O: barrier 306 kJ/mol

---

Reactions of C=C(F)N(C)C(=N)F
- C/N=C(/C)F.N#CF: barrier 185 kJ/mol
- C=C(F)N(C)C#N.F: barrier 224 kJ/mol
- C=C(F)N/C(F)=N/C: barrier 276 kJ/mol
- C#CF.C/N=C(/N)F: barrier 280 kJ/mol
- C#CN(C)C(=N)F.F: barrier 281 kJ/mol
- C=C(F)NC.N#CF: barrier 296 kJ/mol

---

Reactions of C=CC(C)(N)N.CSCC#N
- CSC=C=NC(C)C(C)(N)N: barrier 170 kJ/mol

---

Reactions of C=C1C(=N)NC(F)=C=C1F
- C=C1C(F)=C=C(F)N=C1N: barrier 175 kJ/mol
- C=C1C(=N)C(C(=N)F)=C1F: barrier 230 kJ/mol
- C=CC(F)=C=C(F)NC#N: barrier 446 kJ/mol